Computed activation energies (gas phase, no zero-point energy; closed-shell steps only; machine-learned potential)

CC#C[C@]1(C)C[SiH2][C@H](C)S1

| product | barrier (kJ/mol) |
|---|---|
| CC1[C-]2[S+]3C(C)[SiH]1CC23C | 221 ± 3 |
| C=C(C#CC)C[SiH2]C(C)S | 263 ± 9 |
| C=C[SiH2]CC(C)(S)C#CC | 302 ± 3 |
| C=[SiH]C(C)SC(C)=C=CC | 311 ± 3 |

C=NC1=CC/C1=N\C

| product | barrier (kJ/mol) |
|---|---|
| C=CC(=C=NC)N=C | 141 ± 3 |
| C[N+]1=C2CC=C2[N-]C1 | 162 ± 2 |
| C/N=C1\CC2CN=C12 | 233 ± 2 |
| C/N=C1C=CC/1=N\C | 351 ± 2 |

CC1(Cl)CN=CCO1

| product | barrier (kJ/mol) |
|---|---|
| CC1=CN=CCO1.Cl | 144 ± 2 |
| C=C1CN=CCO1.Cl | 153 ± 2 |
| CC(=O)C/N=C\CCl | 295 ± 2 |
| C/C(Cl)=C\N=C/CO | 348 ± 2 |

Nc1ccc([SiH2]Cl)cc1

| product | barrier (kJ/mol) |
|---|---|
| N=C1C=CC([SiH2]Cl)=CC1 | 338 ± 3 |
| NC1=C[C@H]2C(=CC1)[Si@H]2Cl | 433 ± 3 |
| N=C1C=CC([SiH2]Cl)C=C1 | 447 ± 3 |
| NC1=C=CC([SiH2]Cl)=CC1 | 450 ± 3 |

O=C(/C=C/C(O)CCl)[N+](=O)[O-]

| product | barrier (kJ/mol) |
|---|---|
| O=NOC(=O)/C=C/C(O)CCl | 126 ± 3 |
| O=C=C[C@H](ON=O)[C@@H](O)CCl | 129 ± 3 |
| O=C=C[C@H](ON=O)[C@H](O)CCl | 136 ± 3 |
| O=C=C=CC(O)CCl.O=NO | 188 ± 3 |

[SiH3]C1=C=COC=N1

| product | barrier (kJ/mol) |
|---|---|
| C#C/C([SiH3])=N\C=O | 63 ± 2 |
| C#N.O=CC#C[SiH3] | 102 ± 2 |
| [SiH3]C1=COC=N[C]1 | 132 ± 2 |

O=C/C=C/C(O)B(O)O

| product | barrier (kJ/mol) |
|---|---|
| O/C=C\C=C/OB(O)O | 190 ± 3 |
| O/C=C\[C@H]1O[C@@H]1B(O)O | 243 ± 3 |
| O=CC[C@H]1O[C@@H]1B(O)O | 294 ± 3 |
| O=C/C=C/C=O.OBO | 524 ± 3 |

CCC(O)/C=C\C(=O)[SiH3]

| product | barrier (kJ/mol) |
|---|---|
| CC[C@H](O)C[C@H]1[SiH2]C1=O | 213 ± 3 |